Isomers by computed energy, kJ/mol (gas phase, electronic energies; best shapes found; from a machine-learned potential, ±2 kJ/mol)

isomer,energy
C[SiH](C)C(=O)SCN,0
C[SiH](C)C(=S)OCN,25
C[SiH](C)S[C]OCN,141

isomer,energy
C=CCC(S)C(=O)Br,0
SC1=C(Br)OCCC1,21
[O-]/C(Br)=C1\CCC[SH+]1,88
C=COC(Br)C(=C)S,103
[S-]C1CCC[O+]=C1Br,213